Calculated start, saddle point and product (gas phase, no zero-point energy; ±0.7 kcal/mol)

C/C=C\OP1CCN=C(C)O1 → C=NC(C)=O.C=PO/C=C\C (retro-[4+2] cycloaddition)

Reactant (Å):
C 0.3 -0.5 3.2
C -0.9 -1.1 2.7
C -1.1 -1.4 1.4
O -0.2 -1.2 0.4
P -0.6 -1.3 -1.1
C 1.1 -1.2 -1.8
C 1.2 -0.0 -2.8
N 0.9 1.3 -2.1
C -0.1 1.3 -1.5
C -0.6 2.5 -0.7
O -1.1 0.3 -1.4
H 0.8 -1.2 3.9
H 1.0 -0.3 2.4
H 0.1 0.4 3.7
H -1.7 -1.3 3.3
H -2.0 -1.9 1.0
H 1.3 -2.1 -2.3
H 1.8 -1.0 -1.0
H 0.4 -0.1 -3.6
H 2.1 0.0 -3.3
H -1.5 2.9 -1.0
H 0.2 3.3 -0.8
H -0.7 2.3 0.4

Transition state (Å), 57.4 kcal/mol above it:
C 0.5 -0.4 3.1
C -0.8 -0.6 2.5
C -1.0 -1.0 1.2
O 0.0 -1.2 0.4
P -0.3 -1.8 -1.1
C 1.2 -1.8 -1.8
C 1.1 0.3 -2.8
N 0.8 1.2 -1.8
C -0.5 1.2 -1.4
C -0.9 2.2 -0.4
O -1.3 0.2 -1.7
H 0.7 -1.1 3.9
H 1.3 -0.4 2.4
H 0.6 0.6 3.5
H -1.7 -0.5 3.1
H -2.0 -1.2 0.8
H 1.3 -2.3 -2.7
H 2.1 -1.5 -1.2
H 0.3 -0.1 -3.4
H 2.1 0.2 -3.1
H -1.9 2.4 -0.5
H -0.3 3.1 -0.6
H -0.7 1.9 0.6

Product (Å), at +48.3 kcal/mol:
C 0.8 -0.1 2.5
C -0.6 -0.6 2.1
C -0.8 -1.3 1.0
O 0.1 -1.7 0.1
P -0.3 -2.5 -1.3
C 1.2 -2.6 -2.0
C 1.1 0.9 -2.0
N 0.6 1.2 -0.9
C -0.8 1.3 -0.9
C -1.3 2.5 -0.1
O -1.5 0.5 -1.4
H 1.1 -0.6 3.4
H 1.5 -0.4 1.7
H 0.8 0.9 2.6
H -1.4 -0.4 2.7
H -1.8 -1.7 0.8
H 1.2 -3.1 -3.0
H 2.1 -2.3 -1.6
H 0.5 0.8 -2.9
H 2.2 0.7 -2.1
H -2.4 2.6 -0.2
H -0.8 3.4 -0.3
H -1.0 2.2 1.0

Bond lengths, start to saddle to product (Å; atoms in order): P5–O11 1.65, 2.36, 3.22; C6–C7 1.53, 2.28, 3.51


C=CC(=C)C/N=C/C → C=CC(=C)C.CC#N

Reactant (Å):
C -2.5 0.3 -0.7
C -1.7 0.6 0.3
C -0.8 -0.3 1.0
C -1.2 -1.6 1.3
C 0.5 0.2 1.5
N 1.5 0.6 0.5
C 1.4 0.1 -0.6
C 2.4 0.4 -1.7
H -2.5 -0.7 -1.1
H -3.1 1.1 -1.2
H -1.6 1.7 0.6
H -2.2 -1.9 1.0
H -0.5 -2.3 1.8
H 1.0 -0.5 2.2
H 0.3 1.1 2.1
H 0.5 -0.5 -0.9
H 2.8 -0.5 -2.1
H 1.9 0.9 -2.5
H 3.2 1.1 -1.3

Transition state (Å), 42.5 kcal/mol above it:
C -2.6 0.7 -0.5
C -1.8 0.9 0.6
C -0.8 -0.0 1.1
C -0.6 -1.3 0.5
C 0.3 0.5 1.8
N 1.6 0.8 0.5
C 1.5 -0.0 -0.5
C 2.2 -0.3 -1.7
H -2.6 -0.2 -1.0
H -3.3 1.5 -0.8
H -1.8 1.9 1.0
H -1.4 -1.7 -0.1
H -0.0 -2.0 1.1
H 0.9 -0.2 2.4
H 0.2 1.5 2.2
H 0.4 -0.9 -0.3
H 2.4 -1.4 -1.8
H 1.7 0.1 -2.5
H 3.2 0.2 -1.7

Product (Å), at -9.6 kcal/mol:
C -2.7 0.2 -1.0
C -2.0 0.6 0.1
C -0.9 -0.1 0.7
C -0.5 -1.5 0.2
C -0.2 0.5 1.7
N 3.4 0.7 1.3
C 2.9 0.5 0.3
C 2.3 0.4 -1.1
H -2.5 -0.8 -1.4
H -3.5 0.8 -1.4
H -2.2 1.6 0.5
H -1.4 -2.2 0.4
H 0.3 -1.9 0.7
H 0.6 -0.0 2.2
H -0.5 1.5 2.1
H -0.3 -1.5 -0.9
H 2.1 -0.7 -1.2
H 1.4 1.0 -1.1
H 3.0 0.7 -1.8

Changing bonds at start, saddle and product (Å; atoms numbered as listed): C5–N6 1.46, 1.93, 3.62; C7–H16 1.09, 1.38, 3.97; C4–H16 3.00, 1.36, 1.09